Computed reactions, easiest found (gas phase, no zero-point energy; reactants and products apart; from a machine-learned potential, ±0.6 kcal/mol)

{
  "reactant": "CC1(C(N)=S)CSCN1",
  "reactions_kcal_mol": [
    {
      "product": "C=NC(C)(CS)C(N)=S",
      "barrier": 50,
      "reaction_energy": 17
    },
    {
      "product": "C=C(CSCN)C(N)=S",
      "barrier": 70,
      "reaction_energy": 16
    },
    {
      "product": "C/C(=C/SCN)C(N)=S",
      "barrier": 74,
      "reaction_energy": 15
    },
    {
      "product": "CC1CSCN1.N=C=S",
      "barrier": 95,
      "reaction_energy": 20
    }
  ]
}
{
  "reactant": "C=CCCl.O=COO",
  "reactions_kcal_mol": [
    {
      "product": "ClCC1CO1.O=CO",
      "barrier": 19,
      "reaction_energy": -49
    },
    {
      "product": "O=CCC(CCl)OO",
      "barrier": 51,
      "reaction_energy": -9
    },
    {
      "product": "O=CC(CCl)COO",
      "barrier": 56,
      "reaction_energy": -5
    }
  ]
}
{
  "reactant": "COC1=CN1N.O=c1[nH]ooc1=O",
  "reactions_kcal_mol": [
    {
      "product": "COC1=CN1NC1(O)NOOC1=O",
      "barrier": 31,
      "reaction_energy": -5,
      "type": "addition"
    }
  ]
}